Computed reactions, easiest found (electronic energies, gas phase; relative to the pair in contact; products in contact; closed-shell steps only; machine-learned potential, ±3 kJ/mol)

reaction, barrier, reaction energy (kJ/mol)
CC(=O)NCCl.O=[N+]=O >> C=[NH+]C(C)=O.O=[N+]([O-])Cl  49  29
CC(=O)NCCl.O=[N+]=O >> CC(=O)[NH+]([O-])CCl.N#[O+]  139  54
CC(=O)NCCl.O=[N+]=O >> CC#[N+]CCl.O=[N+]([O-])O  174  60
CC(=O)NCCl.O=[N+]=O >> C=C(NCCl)O[N+](=O)O  208  204
C#CCNC(C)=O.O=[N+]=O >> CC1=[NH+]C/C(=C/[N+](=O)[O-])O1  45  -229
CC(=O)Nc1ccco1.O=[N+]=O >> C/C(=N/c1ccc[oH+]1)O[N+](=O)[O-]  251  162
CC(=O)Nc1ccco1.O=[N+]=O >> C/C(=N/C1=[O+]C=CC1)O[N+](=O)[O-]  283  40
CC(=O)NCF.C[C+](C)C >> CC1=[NH+]CC(C)(C)O1.CF  531  -95